Lowest calculated barriers found (electronic energies, gas phase; products apart; closed-shell steps only; from a machine-learned potential)

C[C@@H]1C[C@]1(C)C(=O)C=S
→ C=CC/C(C)=C(\O)C=S: activation energy 31.2 ± 0.6 kcal/mol, ΔE -7.5 ± 0.6 kcal/mol
→ C[C@@H]1C[C@]1(C)[C@@H]1SC1=O: activation energy 45.7 ± 0.6 kcal/mol, ΔE -3.8 ± 0.6 kcal/mol
→ C[C@@H]1C[C@]1(C)C(O)=C=S: activation energy 62.6 ± 2.1 kcal/mol, ΔE 14.1 ± 0.6 kcal/mol  ([1,3] hydrogen shift)
→ C=CC(C)(C)C(=O)C=S: activation energy 81.8 ± 0.6 kcal/mol, ΔE -2.6 ± 0.6 kcal/mol

BC(=C)C(C)CO
→ B/C(C)=C/C.C=O: activation energy 45.9 ± 0.5 kcal/mol, ΔE 17.1 ± 0.5 kcal/mol  (loss of formaldehyde)
→ B/C(C)=C\C.C=O: activation energy 46.8 ± 0.5 kcal/mol, ΔE 18.1 ± 0.5 kcal/mol  (loss of formaldehyde)
→ B[C@@]1(C)[C@H](C)[C@H]1O: activation energy 58.5 ± 0.6 kcal/mol, ΔE 4.7 ± 0.5 kcal/mol
→ B[C@@H](O)[C@H](C)C=C: activation energy 73.0 ± 0.5 kcal/mol, ΔE 7.5 ± 0.5 kcal/mol
→ BC(=C)C(=C)C.O: activation energy 74.0 ± 0.5 kcal/mol, ΔE 7.9 ± 0.5 kcal/mol  (loss of water)
→ B[C@@]1(C)C[C@@H]1CO: activation energy 74.5 ± 2.1 kcal/mol, ΔE 6.1 ± 0.5 kcal/mol
→ BC(=C)CC.C=O: activation energy 91.4 ± 0.5 kcal/mol, ΔE 19.6 ± 0.5 kcal/mol  (loss of formaldehyde)

C[C@@H]1C[C@H]2S[C@@]2(F)C1
→ CC1CC(F)=C(S)C1: activation energy 55.8 ± 2.1 kcal/mol, ΔE 2.1 ± 0.6 kcal/mol
→ C[C@H]1C=C(F)[C@H](S)C1: activation energy 59.7 ± 0.6 kcal/mol, ΔE 4.6 ± 0.6 kcal/mol
→ C[C@@H]1C=C[C@@](F)(S)C1: activation energy 63.6 ± 0.6 kcal/mol, ΔE 2.3 ± 0.6 kcal/mol
→ C[C@H]1C[C@](F)(C=S)C1: activation energy 65.3 ± 0.6 kcal/mol, ΔE 21.0 ± 0.6 kcal/mol
→ C[C@H]1C=C2S[C@@H]2C1.F: activation energy 84.5 ± 0.6 kcal/mol, ΔE 49.3 ± 0.6 kcal/mol  (loss of hydrogen fluoride)

C=C(CN)/C(Cl)=C\N
→ C/C(CN)=C(/Cl)C=N: activation energy 31.6 ± 0.6 kcal/mol, ΔE 1.4 ± 0.6 kcal/mol  ([1,5] hydrogen shift)
→ C=C(C#CN)CN.Cl: activation energy 74.1 ± 0.6 kcal/mol, ΔE 36.9 ± 0.6 kcal/mol  (loss of hydrogen chloride)
→ CC1(/C(Cl)=C\N)CN1: activation energy 75.0 ± 0.6 kcal/mol, ΔE 11.2 ± 0.6 kcal/mol

C=C(C#CC(C)N)CN
→ C=C=C=CC(C)N.C=N: activation energy 57.7 ± 0.6 kcal/mol, ΔE 31.8 ± 0.7 kcal/mol
→ C#CC(=C)CN.CC=N: activation energy 73.4 ± 0.7 kcal/mol, ΔE 19.9 ± 0.6 kcal/mol
→ CC(=C=C1CC1N)CN: activation energy 81.9 ± 0.6 kcal/mol, ΔE 17.6 ± 0.6 kcal/mol
→ CC1=C=C(C(C)N)NC1: activation energy 82.1 ± 0.7 kcal/mol, ΔE 8.5 ± 0.6 kcal/mol

CC/C(=C/OC)CF
→ CCC(C)(C=O)CF: activation energy 76.9 ± 0.6 kcal/mol, ΔE -20.2 ± 0.6 kcal/mol  ([1,3] shift of a group)
→ C=C(CC)CF.C=O: activation energy 79.0 ± 0.6 kcal/mol, ΔE 11.6 ± 0.6 kcal/mol  (loss of formaldehyde)
→ CO[C@@H]1CC[C@H]1CF: activation energy 81.6 ± 2.1 kcal/mol, ΔE 3.0 ± 0.6 kcal/mol